Computed reactions and their energies (gas phase, electronic energies; reactants and products apart; from a machine-learned potential)

{"reactant": "C=P.CC(C)CO", "reactions_kcal_mol": [{"product": "CPOCC(C)C", "reaction_energy": -36.4, "error": 0.5, "type": "addition"}, {"product": "CC(C)COCP", "reaction_energy": -14.2, "error": 0.5, "type": "addition"}, {"product": "C=POCC(C)C.[H][H]", "reaction_energy": -4.0, "error": 0.5}, {"product": "CPC(C)(C)CO", "reaction_energy": -28.8, "error": 0.5, "type": "addition"}, {"product": "CPC(O)C(C)C", "reaction_energy": -28.2, "error": 0.5, "type": "addition"}]}

---

{"reactant": "C=P.CC(C)(C)CO", "reactions_kcal_mol": [{"product": "CPOCC(C)(C)C", "reaction_energy": -37.2, "error": 0.6, "type": "addition"}, {"product": "CC(C)(C)COCP", "reaction_energy": -15.0, "error": 0.6, "type": "addition"}, {"product": "C=POCC(C)(C)C.[H][H]", "reaction_energy": -4.1, "error": 0.6}, {"product": "CC(C)(C)CCPO", "reaction_energy": -43.9, "error": 0.6}, {"product": "CC(C)(CO)CCP", "reaction_energy": -22.2, "error": 0.6, "type": "addition"}, {"product": "CPC(O)C(C)(C)C", "reaction_energy": -27.5, "error": 0.6, "type": "addition"}]}

---

{"reactant": "C=P.OCC(F)(F)F", "reactions_kcal_mol": [{"product": "CPOCC(F)(F)F", "reaction_energy": -34.2, "error": 0.6, "type": "addition"}, {"product": "FC(F)(F)COCP", "reaction_energy": -11.7, "error": 0.6, "type": "addition"}, {"product": "CPC(O)C(F)(F)F", "reaction_energy": -27.0, "error": 0.6, "type": "addition"}]}

---

{"reactant": "C=P.OCC1CO1", "reactions_kcal_mol": [{"product": "CPOCC1CO1", "reaction_energy": -34.2, "error": 0.5, "type": "addition"}, {"product": "PCOCC1CO1", "reaction_energy": -11.3, "error": 0.5, "type": "addition"}, {"product": "OCC1CPCO1", "reaction_energy": -50.4, "error": 0.5}, {"product": "OCPCC1CO1", "reaction_energy": -27.4, "error": 0.5}]}

---

{"reactant": "C=P.N#Cc1ccc(CO)cc1", "reactions_kcal_mol": [{"product": "N#C[C@]12C=C[C@](CO)(C=C1)CP2", "reaction_energy": -5.3, "error": 0.8, "type": "[4+2] cycloaddition"}, {"product": "CPOCc1ccc(C#N)cc1", "reaction_energy": -36.1, "error": 0.8, "type": "addition"}, {"product": "C=PC1CC(C#N)=CC=C1CO", "reaction_energy": 3.2, "error": 0.8, "type": "addition"}]}

---

{"reactant": "C=P.OCCCO", "reactions_kcal_mol": [{"product": "CPOCCCO", "reaction_energy": -34.7, "error": 0.5, "type": "addition"}, {"product": "C=POCCCO.[H][H]", "reaction_energy": -2.5, "error": 0.5}, {"product": "OCCCCPO", "reaction_energy": -42.6, "error": 0.5}, {"product": "OCCCPCO", "reaction_energy": -24.4, "error": 0.5}, {"product": "OCC(CO)CP", "reaction_energy": -23.3, "error": 0.5, "type": "addition"}]}

---

{"reactant": "C=CCO.P", "reactions_kcal_mol": [{"product": "CC(P)CO", "reaction_energy": -26.3, "error": 0.3, "type": "addition"}, {"product": "OCCCP", "reaction_energy": -25.4, "error": 0.3, "type": "addition"}, {"product": "C=CCOP.[H][H]", "reaction_energy": 5.7, "error": 0.3}]}

---

{"reactant": "NC(=O)CO.P", "reactions_kcal_mol": [{"product": "NC(O)(P)CO", "reaction_energy": 4.8, "error": 0.4, "type": "addition"}, {"product": "NC(CO)OP", "reaction_energy": -2.5, "error": 0.4, "type": "addition"}, {"product": "NC(=O)COP.[H][H]", "reaction_energy": 6.5, "error": 0.4}, {"product": "NP.O=CCO", "reaction_energy": 14.6, "error": 0.4}]}